Computed activation energies (electronic energies, gas phase; relative to separate molecules; closed-shell steps only)

{"reactant": "CC1=NCN[C@@H]2N[C@H]12", "reactions_kcal_mol": [{"product": "CC1=NCNC=[NH+][CH-]1", "barrier": 32.4, "error": 0.6, "type": "ring opening"}, {"product": "C=N/C(C)=C\\NC=N", "barrier": 43.8, "error": 0.6}, {"product": "CC1=CC(N)NC=N1", "barrier": 51.8, "error": 0.6}, {"product": "CC1=NCNCC1=N", "barrier": 51.9, "error": 0.6}, {"product": "CC1=NCN=CC1N", "barrier": 58.7, "error": 0.6}, {"product": "CC1=NCNCN=C1", "barrier": 85.4, "error": 0.6}]}

---

{"reactant": "CNOC(N)=S.O=CCC1=NC1", "reactions_kcal_mol": [{"product": "CNOC(=N)SN1CC1CC=O", "barrier": 48.1, "error": 0.8, "type": "addition"}]}

---

{"reactant": "C=C[SiH2]CC(=O)CC", "reactions_kcal_mol": [{"product": "C/C=C1/C[SiH2]CCO1", "barrier": 55.3, "error": 0.6}, {"product": "C=C[SiH-]CC(=[OH+])CC", "barrier": 55.4, "error": 0.6, "type": "[1,4] hydrogen shift"}, {"product": "C=C(CC)OCC=[SiH2]", "barrier": 55.6, "error": 0.6, "type": "[3,3] sigmatropic shift"}, {"product": "C/C=C1\\C[SiH2]CCO1", "barrier": 56.7, "error": 0.6}, {"product": "C=C[SiH2]/C=C(\\O)CC", "barrier": 61.4, "error": 0.6, "type": "[1,3] hydrogen shift"}, {"product": "C=C[SiH2]/C=C(/O)CC", "barrier": 67.1, "error": 0.6, "type": "[1,3] hydrogen shift"}, {"product": "CCC1=C[SiH2]CCO1", "barrier": 67.7, "error": 0.6}, {"product": "CCC1C[SiH]=CCO1", "barrier": 67.8, "error": 0.6}, {"product": "C=C[SiH2]C/C(O)=C\\C", "barrier": 69.2, "error": 0.6, "type": "[1,3] hydrogen shift"}, {"product": "C=C[SiH]=C.CCC=O", "barrier": 72.1, "error": 0.6}]}

---

{"reactant": "Cc1nn(Cl)[nH]so1.Cl/N=C\\C1OO1", "reactions_kcal_mol": [{"product": "C=C1OSNN(Cl)N1C(NCl)C1OO1", "barrier": 40.8, "error": 1.1, "type": "addition"}]}

---

{"reactant": "CC1CNC(=S)OC1", "reactions_kcal_mol": [{"product": "CC1CN=C(S)OC1", "barrier": 35.4, "error": 0.6, "type": "[1,3] hydrogen shift"}, {"product": "C=C(C)CNC(=O)S", "barrier": 73.8, "error": 0.6}, {"product": "C=C(C)CNC(O)=S", "barrier": 78.3, "error": 0.6}, {"product": "CC(CO)CN=C=S", "barrier": 78.4, "error": 0.6}, {"product": "CC(C=O)CNC=S", "barrier": 86.9, "error": 0.6}, {"product": "C=NC(=S)OCCC", "barrier": 116.4, "error": 0.6}]}

---

{"reactant": "C=C(C)/C(=N\\NC)SC", "reactions_kcal_mol": [{"product": "C/N=N/C(SC)=C(C)C", "barrier": 30.9, "error": 0.6, "type": "[1,5] hydrogen shift"}]}

---

{"reactant": "CN(C)[C@@H](S)[C@@H]1CS1", "reactions_kcal_mol": [{"product": "C[NH+](C)[C@@H]([S-])[C@@H]1CS1", "barrier": 25.6, "error": 0.6, "type": "[1,3] hydrogen shift"}, {"product": "CN(C)/C=C1/CS1.S", "barrier": 44.2, "error": 0.6, "type": "loss of hydrogen sulfide"}, {"product": "CN(C)C(S)/C=C/S", "barrier": 58.6, "error": 2.1}, {"product": "CN(C)SC/C=C/S", "barrier": 60.7, "error": 2.1}, {"product": "CN(C)/C(S)=C/CS", "barrier": 61.4, "error": 0.6}, {"product": "CN(C)C(S)C1[CH-][SH+]1", "barrier": 75.2, "error": 0.6, "type": "[1,2] hydrogen shift"}]}

---

{"reactant": "CCC1=CC(N)=C(C)C1", "reactions_kcal_mol": [{"product": "CCC1C=C(C)C(N)=C1", "barrier": 31.6, "error": 0.6, "type": "[1,5] hydrogen shift"}, {"product": "CCC1=CC(C)C(N)=C1", "barrier": 35.0, "error": 0.6, "type": "[1,5] hydrogen shift"}, {"product": "C/C=C1\\C=C(N)C(C)C1", "barrier": 72.8, "error": 0.7, "type": "[1,5] hydrogen shift"}, {"product": "C=C1CC(CC)C=C1N", "barrier": 74.2, "error": 0.6, "type": "[1,5] hydrogen shift"}, {"product": "CCC1=CC(=N)C(C)C1", "barrier": 77.1, "error": 0.6}]}